Computed reactions, easiest found (gas phase, no zero-point energy; products apart; closed-shell steps only; machine-learned potential)

Reactions of C=C=C1COC(=N)[O+]2[BH2-]C12

| product | barrier (kcal/mol) | reaction energy (kcal/mol) | kind |
|---|---|---|---|
| B/C=C1\COC(=O)NC1=C | 21.5 ± 0.7 | -51.6 ± 0.7 |  |

Reactions of NC/N=C(/F)C=C=O

| product | barrier (kcal/mol) | reaction energy (kcal/mol) | kind |
|---|---|---|---|
| N/C=N/C(F)=C\C=O | 18.3 ± 0.6 | -13.8 ± 0.6 | [1,5] hydrogen shift |

Reactions of CNC(N)(S)OC

| product | barrier (kcal/mol) | reaction energy (kcal/mol) | kind |
|---|---|---|---|
| C[NH2+]C(N)([S-])OC | 25.9 ± 0.5 | 9.8 ± 0.5 | [1,3] hydrogen shift |
| CNC(=S)OC.N | 30.2 ± 0.5 | -10.1 ± 0.5 | loss of ammonia |
| CNC([NH3+])([S-])OC | 30.9 ± 0.5 | 16.5 ± 0.5 | [1,3] hydrogen shift |
| CNC(N)=S.CO | 31.7 ± 0.5 | -7.1 ± 0.5 | loss of methanol |

Reactions of CCSN(C)CN

| product | barrier (kcal/mol) | reaction energy (kcal/mol) | kind |
|---|---|---|---|
| CC=S.CNCN | 55.2 ± 0.5 | 14.7 ± 0.5 |  |
| C=N.CCSNC | 61.3 ± 0.5 | 21.0 ± 0.5 |  |
| C/N=C/N.CCS | 69.0 ± 2.1 | -0.8 ± 0.5 |  |
| CCS.CNC=N | 78.7 ± 0.5 | -1.1 ± 0.5 |  |